C=C=CCC=C with 14 partners: lowest calculated barriers found (electronic energies, gas phase; relative to separate molecules)

| partner | products | barrier (kJ/mol) | reaction energy (kJ/mol) |
|---|---|---|---|
| hydroxyborane | C=CCCC(=C)BO | 68 ± 2 | -200 ± 2 |
| pyridine | C=CC/C=C1\C[C@@H]2C=C[C@H]1N=C2 | 124 ± 4 | -74 ± 4 |
| hydrogen cyanide | C=C/C=C/C(=C)C=N | 120 ± 2 | -129 ± 2 |
| vinyl alcohol | C=CCCC(=C)CC=O | 109 ± 2 | -182 ± 2 |
| N,N-dimethylvinylamine | C=C/C=C/C(=C)C(C)N(C)C | 133 ± 3 | -168 ± 3 |
| hydrogen bromide | C=CC/C=C\CBr | 115 ± 9 | -130 ± 2 |
| dimethylamine | C=CC/C=C(/[CH2-])[NH+](C)C | 116 ± 3 | 80 ± 3 |
| nitrone | C=CC/C=C1/CCN(C)O1 | 56 ± 3 | -194 ± 3 |
| ethanol | C=C=CCC(C)OCC | 211 ± 2 | -83 ± 2 |
| ozone | C=C=CCC1COOO1 | 16 ± 2 | -242 ± 2 |
| acetic acid | C=C=CCCCOC(C)=O | 161 ± 2 | -66 ± 2 |
| 1,3-butadiene | C=CCC1CC=CCC1=C | 106 ± 2 | -233 ± 2 |
| silane | C=CC/C=C\C[SiH3] | 195 ± 2 | -176 ± 2 |
| 1-methoxybutadiene | C=CC/C=C1\CCC=CC1OC | 102 ± 2 | -214 ± 2 |